Computed reactions and their energies (electronic energies, gas phase; reactants and products apart; closed-shell steps only; ±0.6 kcal/mol)

Clc1ccc(C2COOO2)cc1
  C=O.[O-]/[O+]=C\c1ccc(Cl)cc1   reaction energy -0.6 kcal/mol

C=NN(N)O.CP(C)Cl
  C=NN(N)OP(C)C.Cl   reaction energy 3.3 kcal/mol

CC/C(O)=C(\F)C(C)SO
  CC[C@@]1(O)OS[C@H](C)[C@@H]1F   reaction energy -14.1 kcal/mol
  C.CCC(=O)/C(F)=C/SO   reaction energy 7.7 kcal/mol

C=C=C(CN)NC
  C=C[C-](CN)[NH+]=C   reaction energy 6.4 kcal/mol
  C=C/C(CN)=N/C   reaction energy -14.0 kcal/mol
  CNC1=CCNC1   reaction energy -24.7 kcal/mol
  CNC1=C(C)NC1   reaction energy -3.4 kcal/mol